Calculated reactions (gas phase, no zero-point energy; reactants and products apart; closed-shell steps only; from a machine-learned potential)

reactant: C[C:1](/N=C(\F)Br)([CH3:2])[F:3]
product: C[C:1](/N=C(\F)Br)=[CH2:2].[FH:3]
bonds: broken C1–F3, C2–H4; formed F3–H4
reaction energy: +75 ± 2 kJ/mol
barrier: 243 ± 2 kJ/mol

reactant: C[C:1](C)(/N=[C:3](\F)Br)[F:2]
product: C[C:1](C)=N[C:3](F)(Br)[F:2]
bonds: broken C1–F2; formed F2–C3
reaction energy: -11 ± 2 kJ/mol
barrier: 246 ± 2 kJ/mol

reactant: C[C:2](F)([CH3:1])/[N:3]=C(\F)Br
product: C[C:2](F)=[CH2:1].FC(Br)=[NH:3]
bonds: broken C1–H4, C2–N3; formed N3–H4
reaction energy: +88 ± 2 kJ/mol
barrier: 309 ± 2 kJ/mol

reactant: CC(F)(/N=[C:2](/Br)[F:3])[CH3:1]
product: CC1(F)N=[C:2](Br)[CH2:1]1.[FH:3]
bonds: broken C1–H4, C2–F3; formed C1–C2, F3–H4
reaction energy: +69 ± 3 kJ/mol
barrier: 382 ± 2 kJ/mol

reactant: C[C:1](C)(F)/[N:2]=[C:3](\F)[Br:4]
product: C[C:1](C)(F)/[C:3](F)=[N:2]/[Br:4]
bonds: broken C1–N2, C3–Br4; formed C1–C3, N2–Br4
reaction energy: +54 ± 2 kJ/mol
barrier: 394 ± 9 kJ/mol

* * *

reactant: C(#C[NH2:3])C1=[CH:4]C1.O=C1C(=[CH2:1])C1=[O:2]
product: O=C1C([CH2:1][CH:4]2CC2=C=C=[NH:3])=C1[OH:2]
bonds: broken N3–H5; formed C1–C4, O2–H5
reaction energy: -239 ± 4 kJ/mol
barrier: -9 ± 4 kJ/mol

reactant: NC#CC1=[CH:3][CH2:4]1.O=C1C(=[CH2:1])C1=[O:2]
product: NC#CC1=[CH:4][CH:3]1[O:2]C1=C([CH3:1])C1=O
bonds: broken C4–H5; formed C1–H5, O2–C3
reaction energy: -191 ± 4 kJ/mol
barrier: 40 ± 4 kJ/mol

reactant: NC#C[C:3]1=[CH:4]C1.O=C1C(=[CH2:1])C1=[O:2]
product: NC#C[C@:3]12C[C@H:4]1[O:2]C1=C(C1=O)[CH2:1]2
bonds: formed C1–C3, O2–C4
reaction energy: -264 ± 4 kJ/mol
barrier: 40 ± 4 kJ/mol

reactant: C([NH2:3])#[C:4]C1=CC1.C=C1C(=O)[C:1]1=[O:2]
product: C=C1C(=O)[C:1]1([OH:2])[C:4](=C=[NH:3])C1=CC1
bonds: broken N3–H5; formed C1–C4, O2–H5
reaction energy: -157 ± 4 kJ/mol
barrier: 53 ± 4 kJ/mol